Calculated reactions (electronic energies, gas phase; closed-shell steps only; machine-learned potential, ±2 kJ/mol)

C[C:1]1=CN([PH2:2])CC1>>C[CH:1]1C=[N+]([PH-:2])CC1
broken P2–H3; formed C1–H3
energy change +53 kJ/mol; barrier 232 kJ/mol

C[C:1]1=[CH:2]N(P)C[CH2:3]1>>C[C@@H:1]1[C@@H:2]2N(P)C[C@H:3]12
broken C3–H4; formed C1–H4, C2–C3
energy change +157 kJ/mol; barrier 331 kJ/mol